Lowest calculated barriers found (gas phase, electronic energies; reactants and products apart; closed-shell steps only)

**C#CC#CPC.C1N=C1C1CO1**
- C#CC(=C=PC)[C@]1([C@H]2CO2)CN1: activation energy 21.3 ± 0.8 kcal/mol, reaction energy -32.0 ± 0.8 kcal/mol
- C=C(C#CPC)N1C/C1=C1/CO1: activation energy 43.1 ± 0.8 kcal/mol, reaction energy -17.5 ± 0.8 kcal/mol

**C[C@H]1CNC[C@](BO)(C=N)O1**
- C=NCC(C)O/C(BO)=C\N: activation energy 43.8 ± 0.8 kcal/mol, reaction energy 10.9 ± 0.8 kcal/mol
- C[C@H]1CNC[C@@]1(C=N)OBO: activation energy 73.4 ± 0.8 kcal/mol, reaction energy -30.9 ± 0.8 kcal/mol
- C[C@H]1CN2C[C@@](BO)(O1)[C@H]2N: activation energy 102.7 ± 0.8 kcal/mol, reaction energy 19.8 ± 0.8 kcal/mol

**CCC(C)(C)OCN**
- C=N.CCC(C)(C)O: activation energy 57.8 ± 0.6 kcal/mol, reaction energy 16.7 ± 0.6 kcal/mol
- C=C(C)CC.NCO: activation energy 67.3 ± 0.6 kcal/mol, reaction energy 16.9 ± 0.6 kcal/mol
- CCC(C)C.NC=O: activation energy 87.9 ± 2.1 kcal/mol, reaction energy -8.2 ± 0.6 kcal/mol
- C.C=C(CC)OCN: activation energy 95.6 ± 2.1 kcal/mol, reaction energy 16.5 ± 0.6 kcal/mol

**Cc1cc(S)co1.N#Cc1ccco1**
- CC1=CC(=S)C(C(=N)c2ccco2)O1: activation energy 23.3 ± 1.0 kcal/mol, reaction energy -10.4 ± 1.0 kcal/mol
- CC1=CC(=S)[C@H]([C@H]2C=C(C#N)OC2)O1: activation energy 27.5 ± 1.0 kcal/mol, reaction energy -8.2 ± 1.0 kcal/mol
- CC1=CC(=S)[C@H]([C@@H]2C=C(C#N)OC2)O1: activation energy 28.7 ± 1.0 kcal/mol, reaction energy -6.7 ± 1.0 kcal/mol
- CC1=C[C@]2(S)N=C=C3OC=C[C@H]3[C@@H]2O1: activation energy 58.4 ± 1.0 kcal/mol, reaction energy 48.7 ± 1.0 kcal/mol
- Cc1cc(S)c(N=C=C2CC=CO2)o1: activation energy 85.1 ± 1.0 kcal/mol, reaction energy 24.6 ± 1.0 kcal/mol

**C=C(Cl)CCl.C=CC1=CN1**
- C=CC1=N[C@H]1C[C@@H](Cl)CCl: activation energy 10.5 ± 0.7 kcal/mol, reaction energy -60.4 ± 0.7 kcal/mol
- C=C[C@]1(C[C@@H](Cl)CCl)C=N1: activation energy 14.5 ± 0.8 kcal/mol, reaction energy -54.7 ± 0.7 kcal/mol
- C=C[C@]1([C@@](C)(Cl)CCl)C=N1: activation energy 18.2 ± 0.7 kcal/mol, reaction energy -56.5 ± 0.7 kcal/mol
- ClC[C@]1(Cl)CC=C2N[C@@H]2C1: activation energy 18.8 ± 0.7 kcal/mol, reaction energy -57.4 ± 0.7 kcal/mol
- ClC[C@]1(Cl)CCC=C2N[C@@H]21: activation energy 19.6 ± 0.7 kcal/mol, reaction energy -54.0 ± 0.7 kcal/mol

**CN[C@H]1[C@H](S)C[C@@]1(C)CS**
- CNCC(C)(CS)CC=S: activation energy 61.6 ± 0.7 kcal/mol, reaction energy 0.6 ± 0.7 kcal/mol
- CNC(C=S)C(C)(C)CS: activation energy 68.8 ± 0.7 kcal/mol, reaction energy -3.1 ± 0.7 kcal/mol

**CC(C)[CH+]Cl**
- C[C+](C)CCl: activation energy 2.7 ± 0.3 kcal/mol, reaction energy -8.2 ± 0.3 kcal/mol
- C[CH+]CCCl: activation energy 16.3 ± 0.3 kcal/mol, reaction energy 1.8 ± 0.3 kcal/mol

**CC(C)[CH+]c1ccc(F)cc1**
- C[CH+]CCc1ccc(F)cc1: activation energy 31.9 ± 0.8 kcal/mol, reaction energy 20.9 ± 0.8 kcal/mol

**CC(C)[CH+]c1ccc(C(F)(F)F)cc1**
- C[C+](C)Cc1ccc(C(F)(F)F)cc1: activation energy 11.3 ± 1.0 kcal/mol, reaction energy 0.4 ± 1.0 kcal/mol

**CC(C)[CH+]c1ccncc1**
- C[C+](C)Cc1ccncc1: activation energy 9.5 ± 0.7 kcal/mol, reaction energy -4.0 ± 0.7 kcal/mol
- C[CH+]CCc1ccncc1: activation energy 18.1 ± 0.7 kcal/mol, reaction energy 9.2 ± 0.7 kcal/mol
- C[C@H]1C[C@@H]2N=CC[C+]3[C@H]1[C@@H]32: activation energy 91.9 ± 0.8 kcal/mol, reaction energy 38.7 ± 0.7 kcal/mol

**Cc1ccc([CH+]C(C)C)cc1**
- Cc1ccc(C[C+](C)C)cc1: activation energy 18.7 ± 0.5 kcal/mol, reaction energy 12.8 ± 0.4 kcal/mol
- C[C+]1C=CC2(C=C1)[C@H](C)[C@H]2C: activation energy 26.2 ± 0.4 kcal/mol, reaction energy 4.5 ± 0.5 kcal/mol
- C[CH+]CCc1ccc(C)cc1: activation energy 31.7 ± 0.5 kcal/mol, reaction energy 22.5 ± 0.5 kcal/mol

**CC(C)[CH+]c1ccccc1**
- C[C+](C)Cc1ccccc1: activation energy 15.5 ± 0.4 kcal/mol, reaction energy 2.1 ± 0.4 kcal/mol
- C[C@H]1[C@H](C)C12C=C[CH+]C=C2: activation energy 22.0 ± 0.4 kcal/mol, reaction energy 3.4 ± 0.5 kcal/mol
- C[CH+]CCc1ccccc1: activation energy 27.7 ± 0.4 kcal/mol, reaction energy 19.2 ± 0.4 kcal/mol
- C[C@H]1C[C@H]1C1=C[CH+]C=CC1: activation energy 67.9 ± 2.0 kcal/mol, reaction energy 18.9 ± 0.4 kcal/mol
- C[C@H]1CC2=C[CH+]C=C[C@@H]2C1: activation energy 71.6 ± 0.5 kcal/mol, reaction energy 0.7 ± 0.4 kcal/mol